Loss of nitrogen: 5 computed examples (gas phase, no zero-point energy; products apart; closed-shell steps only; ±0.7 kcal/mol)

(reaction energy; kcal/mol)
N=NC(=N)/C(F)=N/N → N#N.N=C/C(F)=N/N: -55.6
CCC(C)(OC)/C(Br)=C/N=N → C=C(Br)C(C)(CC)OC.N#N: -52.3
CC(O)(/C=N/O)N=N → C/C(O)=C/NO.N#N: -40.9
C=C1NC=C(C)C1(N)N=N → C=C1NCC(C)=C1N.N#N: -58.5
C=C1NC=C(C)C1(N)N=N → Cc1c[nH]c(C)c1N.N#N: -71.7